Isomers by computed energy, kJ/mol (gas phase, no zero-point energy; best shapes found)

| isomer | energy |
|---|---|
| C[C@@H]1OCC[C@]1(C)CO | 0 |
| C[C@@H]1C[C@@H](CO)CCO1 | 2 ± 2 |
| OCC1CCCOCC1 | 35 ± 2 |
| C=C(CO)CCOCC | 88 ± 2 |
| CCOCC[C@@H]1C[C@@H]1O | 123 ± 2 |
| CCOCCC1(C)CO1 | 125 ± 2 |

---

| isomer | energy |
|---|---|
| BC1=CNC(C)C=N1 | 0 |
| BC1=NC=C(C)NC1 | 25 ± 2 |
| BC1CN=C(C)C=N1 | 47 ± 2 |
| BC(=C)/N=C\C(C)=N | 98 ± 2 |

---

| isomer | energy |
|---|---|
| CCC1OCN=C1C(C)C | 0 |
| CCC1OCNC1=C(C)C | 36 ± 3 |
| CC(C)=C1C(O)CCN1C | 38 ± 3 |
| CCC(O)C1=NCC1(C)C | 69 ± 3 |
| C=NC(=C(C)C)C(O)CC | 79 ± 3 |

---

| isomer | energy |
|---|---|
| CC1=NCSCC1 | 0 |
| C=C1CCSCN1 | 31 ± 2 |
| C=CC(=C)NCS | 89 ± 2 |
| C=NC(=C)CCS | 94 ± 2 |
| C=C1[CH-]CSC[NH2+]1 | 276 ± 2 |

---

| isomer | energy |
|---|---|
| COCC1C=PC1 | 0 |
| COCC1C=CP1 | 11 ± 2 |
| C=CC(C=P)OC | 29 ± 2 |
| CO[C@@H]1[C@H]2CP[C@H]21 | 38 ± 2 |

---

| isomer | energy |
|---|---|
| CC1CCCC1=O | 0 |
| CC(=O)C1CCC1 | 89 ± 1 |
| C=CC1(O)CCC1 | 151 ± 1 |
| CC(O)C1=CCC1 | 164 ± 1 |
| CC1OC12CCC2 | 184 ± 1 |